[4+2] cycloaddition, calculated barrier and reaction energy (electronic energies, gas phase; relative to separate molecules; ±0.8 kcal/mol)

barrier, reaction energy in kcal/mol
C#CC(O)F.N/C(F)=C/C=S → N[C@@]1(F)C=CSC=C1[C@@H](O)F: 19.8, -61.5
N=CC#CCS.NC1C=C(F)C1 → N[C@@H]1C[C@@]2(F)NC=C=C(CS)[C@@H]12: 28.0, -26.4
C/C=N/C=O.C=CCC(C)Br → C[C@@H]1N=COC[C@H]1C[C@@H](C)Br: 23.8, -29.4
C=C(S)C(N)=O.C=C=C=CCCl → C=C(S)[C@@]1(N)OCC#C[C@H]1CCl: 38.6, 25.8
C#CCP.FC1=NCN=N1 → FC1=NN2C=C(CP)N1C2: 32.4, -7.9
C#CC(O)F.N/C(F)=C/C=S → N[C@@]1(F)C=CSC([C@H](O)F)=C1: 22.0, -58.4